Loss of bromide, calculated reaction energy and barrier (gas phase, no zero-point energy; products in contact; closed-shell steps only)

reaction energy, barrier in kcal/mol
- CCC1(N)C(Br)C12[BH2-][NH+]2CN → CCC(=[NH2+])/C=C1\[BH2-][NH+]1CN.[Br-]: -5.3 ± 0.8, 23.9 ± 0.8
- N[C@H](Br)CN1CO[C@H](F)C1 → N[C]C[NH+]1COC(F)C1.[Br-]: 37.0 ± 0.8, 67.1 ± 0.7
- CN1OC[C@H](Br)O[C@H]1Cl → C[NH+]1OC=COC1Cl.[Br-]: 38.7 ± 0.7, 67.7 ± 0.6
- CSC[C@H](S)[C@H](Br)SC → CSC/C(S)=C\[SH+]C.[Br-]: 37.8 ± 0.7, 74.1 ± 0.6
- O=[N+]([O-])OCCCCBr → O=[N+]1OCCCCO1.[Br-]: 58.9 ± 2.1, 76.8 ± 0.8